Lowest calculated barriers found (electronic energies, gas phase; reactants and products apart; closed-shell steps only)

From CC/C(O)=C(\Cl)CC
* CCC(=O)C(Cl)CC, barrier 58.2 ± 0.6 kcal/mol; ΔE -10.9 ± 0.6 kcal/mol
* C.C=C(Cl)C(=O)CC, barrier 66.2 ± 0.6 kcal/mol; ΔE 9.9 ± 0.6 kcal/mol
* CC=C=C(O)CC.Cl, barrier 72.6 ± 0.6 kcal/mol; ΔE 30.9 ± 0.6 kcal/mol
* CC=C=C(Cl)CC.O, barrier 85.4 ± 0.6 kcal/mol; ΔE 27.8 ± 0.6 kcal/mol
* CC.CCC(Cl)=C=O, barrier 90.5 ± 0.6 kcal/mol; ΔE 24.2 ± 0.6 kcal/mol
From Cc1ososc1C.FC1=C(Br)NC1
* C[C@@H]1OSOS[C@@]1(C)[C@@]1(F)CN=C1Br, barrier 31.8 ± 1.0 kcal/mol; ΔE -35.1 ± 1.0 kcal/mol
From C[BH-](C)[O+]1CC1CN
* CB(C)OCCCN, barrier 38.0 ± 0.6 kcal/mol; ΔE -62.5 ± 0.6 kcal/mol
* CB(C)OC(C)CN, barrier 46.0 ± 0.6 kcal/mol; ΔE -67.2 ± 0.6 kcal/mol
From C#C[C@H]1[C@H](C)CC[C@@H]1Cl
* C#CC1=CCCC1C.Cl, barrier 52.1 ± 0.6 kcal/mol; ΔE 13.8 ± 0.6 kcal/mol
* C#C[C@@H]1C=CC[C@H]1C.Cl, barrier 58.1 ± 0.6 kcal/mol; ΔE 18.2 ± 0.6 kcal/mol
* C=C=CC(Cl)CCC=C, barrier 63.2 ± 2.1 kcal/mol; ΔE 17.0 ± 0.7 kcal/mol
From CC(C)=N[SiH3].SC1=CCSC1
* CC(C)(N[SiH3])C1(S)C=CSC1, barrier 33.9 ± 0.8 kcal/mol; ΔE -18.8 ± 0.8 kcal/mol
* CC(C)=N[SiH2]C1(S)CCSC1, barrier 52.9 ± 0.8 kcal/mol; ΔE -31.0 ± 0.8 kcal/mol
* C/C(C[C@@H]1CSC[C@H]1S)=N/[SiH3], barrier 82.8 ± 0.8 kcal/mol; ΔE -20.5 ± 0.8 kcal/mol
* C/C(CC1(S)CCSC1)=N/[SiH3], barrier 83.8 ± 0.8 kcal/mol; ΔE -20.2 ± 0.8 kcal/mol
From CC1(F)NC=C1O
* C/C(F)=C(/O)C=N, barrier 35.0 ± 0.5 kcal/mol; ΔE -18.8 ± 0.5 kcal/mol
* CC1=NC=C1O.F, barrier 61.1 ± 0.5 kcal/mol; ΔE 36.9 ± 0.5 kcal/mol
* C[C@@]1(F)N[C@H]2O[C@H]21, barrier 61.4 ± 0.5 kcal/mol; ΔE 7.1 ± 0.5 kcal/mol
* [CH]NC(C)(F)C=O, barrier 67.9 ± 0.5 kcal/mol; ΔE 20.1 ± 0.5 kcal/mol
From CCC[C@@H]1C[C@@]1(C)N
* CCC[C-]1CC1(C)[NH3+], barrier 73.5 ± 0.6 kcal/mol; ΔE 72.2 ± 0.6 kcal/mol
* C=CC(C)(N)CCC, barrier 75.5 ± 2.1 kcal/mol; ΔE -5.6 ± 0.6 kcal/mol
From C/N=C(/NC)[C@@H](C)[C@H](C)N
* CC=C(NC)NC.CC=N, barrier 49.0 ± 0.7 kcal/mol; ΔE 28.6 ± 0.7 kcal/mol
* C.C=N/C(=C/C(C)N)NC, barrier 84.8 ± 0.7 kcal/mol; ΔE 26.3 ± 0.7 kcal/mol
* CCC(C)N.CN=C=NC, barrier 97.0 ± 0.7 kcal/mol; ΔE 23.5 ± 0.7 kcal/mol
* C.C/N=C(NC)\C(C)=C/N, barrier 105.6 ± 0.7 kcal/mol; ΔE 13.7 ± 0.7 kcal/mol